Calculated relative energies of isomers, kcal/mol (gas phase, no zero-point energy; best shapes found; machine-learned potential, ±0.6 kcal/mol)

| isomer | energy |
|---|---|
| [N-]=[N+]=NCC(=O)OCF | 0.0 |
| N=N/N=C\C(=O)OCF | 18.6 |
| C=N/N=N\C(=O)OCF | 19.9 |

---

| isomer | energy |
|---|---|
| O=C(C[SiH3])OCBr | 0.0 |
| C=C(O[SiH3])OCBr | 5.8 |
| O/C(=C\[SiH3])OCBr | 21.5 |